Hydrogen shift: 6 computed examples (gas phase, no zero-point energy; closed-shell steps only; from a machine-learned potential, ±0.03 eV)

barrier in eV
- C[Si]1(OC=O)CPC(=O)N1N → C[Si]1(OC=O)CP=C([O-])[NH+]1N: 2.88
- FC1=C(F)SCC1 → FC1=C(F)[SH+]C[CH-]1: 2.96
- C=C(P)[C@H]1CNCC[C@@]1(C)N → C=C(P)[C-]1C[NH2+]CCC1(C)N: 3.04
- CC1CNCNS1 → C[C-]1C[NH2+]CNS1: 3.09
- C1=C[C@H]2NC[C@H]2CN1 → [C-]1=CNC[C@@H]2C[NH2+][C@H]12: 3.26
- C[C@]1(F)CN=C[C@@H]2CN[C@@H]21 → C[C@]1(F)C[N-]C=C2C[NH2+][C@@H]21: 3.58